Calculated reaction path (gas phase, no zero-point energy; from a machine-learned potential, ±0.4 kcal/mol)

C/N=C\N1N=C1C → C=N/C=N\C(C)=N

Start (Å)
C -0.910 -2.428 -0.379
N -0.582 -1.464 -1.419
C 0.125 -0.466 -1.103
N 0.712 -0.231 0.176
N -0.460 0.239 1.310
C 0.359 0.996 0.750
C 0.814 2.393 0.685
H -0.156 -2.481 0.405
H -1.856 -2.142 0.082
H -1.038 -3.401 -0.844
H 0.387 0.262 -1.870
H 0.711 2.768 -0.331
H 1.867 2.434 0.957
H 0.231 3.008 1.363

Saddle point (Å), 15.5 kcal/mol above the start
C 0.471 1.137 1.652
N 0.575 2.059 0.612
C 0.286 1.628 -0.615
N 0.077 0.408 -1.054
N 0.957 -1.172 0.361
C 0.065 -0.865 -0.483
C -0.895 -1.845 -1.063
H 1.111 0.229 1.347
H 0.839 1.543 2.589
H -0.516 0.678 1.762
H 0.347 2.376 -1.398
H -0.775 -2.816 -0.590
H -0.724 -1.929 -2.135
H -1.911 -1.483 -0.902

Product (Å), -46.2 kcal/mol from the start
C -0.243 1.441 1.546
N 0.639 1.740 0.684
C 0.397 1.485 -0.673
N 0.303 0.353 -1.242
N 1.433 -1.286 0.077
C 0.389 -0.853 -0.508
C -0.853 -1.685 -0.580
H 2.187 -0.602 0.014
H -0.028 1.613 2.594
H -1.212 1.015 1.281
H 0.385 2.379 -1.289
H -0.714 -2.594 -0.004
H -1.067 -1.931 -1.619
H -1.708 -1.128 -0.198

Changing bonds at start, saddle and product (Å; atoms numbered as listed): C1–H8 1.09, 1.15, 3.52; N4–N5 1.70, 2.30, 2.39; N5–H8 2.88, 1.72, 1.02


C=CC(=C)C#COC → COC#CC1=CCC1 (ring closure (ring of 4))

Start (Å)
C -2.918 -0.269 0.658
C -1.773 -0.497 0.011
C -0.514 -0.898 0.671
C -0.490 -1.739 1.719
C 0.690 -0.361 0.112
C 1.680 0.100 -0.403
O 2.773 0.567 -0.933
C 2.600 1.849 -1.558
H -2.977 -0.334 1.735
H -3.815 0.000 0.119
H -1.726 -0.373 -1.064
H -1.405 -2.183 2.084
H 0.441 -2.002 2.199
H 3.576 2.130 -1.938
H 1.882 1.770 -2.371
H 2.254 2.573 -0.823

Saddle point (Å), 41.4 kcal/mol above the start
C -2.814 -0.450 0.966
C -1.947 -0.292 -0.150
C -0.703 -0.647 0.328
C -0.988 -1.445 1.483
C 0.591 -0.261 -0.115
C 1.708 0.039 -0.464
O 2.913 0.350 -0.843
C 3.002 1.650 -1.452
H -2.618 0.130 1.855
H -3.841 -0.795 0.867
H -2.236 -0.038 -1.161
H -1.545 -2.356 1.334
H -0.355 -1.424 2.366
H 4.049 1.793 -1.694
H 2.394 1.674 -2.353
H 2.665 2.409 -0.750

Product (Å), 5.7 kcal/mol from the start
C -2.694 -0.554 1.177
C -2.003 0.128 0.017
C -0.778 -0.322 0.352
C -1.278 -1.080 1.569
C 0.527 -0.170 -0.175
C 1.671 -0.083 -0.554
O 2.900 0.007 -0.971
C 3.170 1.224 -1.688
H -3.151 0.109 1.910
H -3.407 -1.332 0.908
H -2.362 0.754 -0.787
H -1.160 -2.162 1.518
H -0.898 -0.720 2.525
H 4.216 1.179 -1.967
H 2.539 1.277 -2.574
H 2.984 2.080 -1.042

Bond lengths, start to saddle to product (Å; atoms in order): C1–C4 3.03, 2.14, 1.56